Calculated reactions and barriers (gas phase, electronic energies; reactants and products apart; ±3 kJ/mol)

C[Si](C)(Cl)CN[C:1](C)=[O:2].[FH:3] → C[Si](C)(Cl)CN[C:1](C)([OH:2])[F:3] (addition): broken F3–H4; formed C1–F3, O2–H4; barrier 122 kJ/mol, ΔE = 32 kJ/mol

C[Si](C)(Cl)C[NH:1][C:2](C)=O.[FH:3] → C[C:2](=O)[F:3].C[Si](C)(Cl)C[NH2:1] (exchange): broken N1–C2, F3–H4; formed N1–H4, C2–F3; barrier 142 kJ/mol, ΔE = 61 kJ/mol

---

C[Si:1](Cl)(Cc1ccc(Cl)cc1)[CH3:2].[FH:3] → C[Si:1](Cl)(Cc1ccc(Cl)cc1)[F:3].[CH4:2] (exchange): broken Si1–C2, F3–H4; formed Si1–F3, C2–H4; barrier 177 kJ/mol, ΔE = -147 kJ/mol

C[Si:2](C)(Cl)[CH2:1]c1ccc(Cl)cc1.[FH:3] → C[Si:2](C)(Cl)[F:3].Clc1ccc([CH3:1])cc1 (exchange): broken C1–Si2, F3–H4; formed C1–H4, Si2–F3; barrier 185 kJ/mol, ΔE = -143 kJ/mol

C[Si](C)(Cl)C[c:1]1ccc(Cl)c[cH:2]1.[FH:3] → C[Si](C)(Cl)C[C:1]1([F:3])C=CC(Cl)=C[CH2:2]1 (addition): broken F3–H4; formed C1–F3, C2–H4; barrier 254 kJ/mol, ΔE = 88 kJ/mol

C[Si](C)(Cl)Cc1ccc(Cl)[cH:2][cH:1]1.[FH:3] → C[Si](C)(Cl)CC1=CC=C(Cl)[CH:2]([F:3])[CH2:1]1 (addition): broken F3–H4; formed C1–H4, C2–F3; barrier 263 kJ/mol, ΔE = 83 kJ/mol

C[Si](C)(Cl)C[c:1]1ccc(Cl)c[cH:2]1.[FH:3] → C[Si](C)(Cl)C[C@@H:1]1C=CC(Cl)=C[C@H:2]1[F:3] (addition): broken F3–H4; formed C1–H4, C2–F3; barrier 270 kJ/mol, ΔE = 103 kJ/mol

---

C[Si:1](C)(CCCO)[Cl:2].[FH:3] → C[Si:1](C)(CCCO)[F:3].[ClH:2] (exchange): broken Si1–Cl2, F3–H4; formed Si1–F3, Cl2–H4; barrier 125 kJ/mol, ΔE = -33 kJ/mol

C[Si:1](Cl)(CCCO)[CH3:2].[FH:3] → C[Si:1](Cl)(CCCO)[F:3].[CH4:2] (exchange): broken Si1–C2, F3–H4; formed Si1–F3, C2–H4; barrier 155 kJ/mol, ΔE = -150 kJ/mol

C[Si:2](C)(Cl)[CH2:1]CCO.[FH:3] → C[Si:2](C)(Cl)[F:3].OCC[CH3:1] (exchange): broken C1–Si2, F3–H4; formed C1–H4, Si2–F3; barrier 183 kJ/mol, ΔE = -150 kJ/mol

---

C[Si:2](C)([CH2:1][F:4])[Cl:3].[FH:5] → C[Si:2](C)([CH2:1][Cl:3])[F:5].[FH:4] (exchange): broken C1–F4, Si2–Cl3, F5–H6; formed C1–Cl3, Si2–F5, F4–H6; barrier 79 kJ/mol, ΔE = -82 kJ/mol

C[Si:1](C)(CF)[Cl:2].[FH:3] → C[Si:1](C)(CF)[F:3].[ClH:2] (exchange): broken Si1–Cl2, F3–H4; formed Si1–F3, Cl2–H4; barrier 114 kJ/mol, ΔE = -34 kJ/mol

C[Si:1](Cl)(CF)[CH3:2].[FH:3] → C[Si:1](Cl)(CF)[F:3].[CH4:2] (exchange): broken Si1–C2, F3–H4; formed Si1–F3, C2–H4; barrier 164 kJ/mol, ΔE = -145 kJ/mol

C[Si:2](C)(Cl)[CH2:1]F.[FH:3] → C[Si:2](C)(Cl)[F:3].F[CH3:1] (exchange): broken C1–Si2, F3–H4; formed C1–H4, Si2–F3; barrier 192 kJ/mol, ΔE = -165 kJ/mol

---

C[Si](C)(Cl)CC[C:1](C)=[O:2].[FH:3] → C[Si](C)(Cl)CC[C:1](C)([OH:2])[F:3] (addition): broken F3–H4; formed C1–F3, O2–H4; barrier 138 kJ/mol, ΔE = -38 kJ/mol

C[Si](C)(Cl)CC[C:1](=O)[CH3:2].[FH:3] → C[Si](C)(Cl)CC[C:1](=O)[F:3].[CH4:2] (exchange): broken C1–C2, F3–H4; formed C1–F3, C2–H4; barrier 267 kJ/mol, ΔE = -21 kJ/mol

---

C[Si](C)(Cl)C[C:1](N)=[O:2].[FH:3] → C[Si](C)(Cl)C[C:1](N)([OH:2])[F:3] (addition): broken F3–H4; formed C1–F3, O2–H4; barrier 102 kJ/mol, ΔE = 18 kJ/mol

C[Si](C)(Cl)C[C:1](=O)[NH2:2].[FH:3] → C[Si](C)(Cl)C[C:1](=O)[F:3].[NH3:2] (exchange): broken C1–N2, F3–H4; formed C1–F3, N2–H4; barrier 126 kJ/mol, ΔE = 29 kJ/mol